Computed reactions, easiest found (electronic energies, gas phase; products apart; machine-learned potential, ±0.016 eV)

Start: C=CC(C)(O)OC(C)C
→ C=CC(C)=O.CC(C)O: Ea = 1.80 eV   energy change 0.34 eV
→ C/C=C(/C)O.CC(C)=O: Ea = 2.06 eV   energy change 0.09 eV  (loss of acetone)
→ C=CC(=C)O.CC(C)O: Ea = 2.80 eV   energy change 0.76 eV
→ CC(C)O[C@@]1(C)O[C@@H]1C: Ea = 3.09 eV   energy change 0.42 eV
→ C=C.CC(=O)OC(C)C: Ea = 3.30 eV   energy change -0.11 eV  (loss of ethylene)
→ C.C=CC(=O)OC(C)C: Ea = 3.42 eV   energy change -0.30 eV  (loss of methane)
→ CC/C=C(/C)O.CC=O: Ea = 4.08 eV   energy change 0.40 eV  (loss of acetaldehyde)